Computed reactions, easiest found (gas phase, no zero-point energy; products apart; closed-shell steps only)

# C/C(=C/CO)CC(C)F

| product | barrier (eV) | reaction energy (eV) | kind |
|---|---|---|---|
| C=C/C(C)=C/C(C)F.O | 2.77 ± 0.03 | 0.38 ± 0.03 | loss of water |
| C=C(C)CCO.C=CF | 2.82 ± 0.03 | 1.17 ± 0.03 |  |
| C[C@H](CC=O)C[C@H](C)F | 3.53 ± 0.03 | -0.47 ± 0.03 |  |

# C/C(N)=N\C(C)(O)N1CC1

| product | barrier (eV) | reaction energy (eV) | kind |
|---|---|---|---|
| C1CN1.CC(=O)/N=C(\C)N | 1.64 ± 0.03 | 0.19 ± 0.03 |  |
| C.C/C(N)=N\C(=O)N1CC1 | 3.54 ± 0.03 | -0.14 ± 0.03 | loss of methane |
| C.CC(O)(N=C=N)N1CC1 | 4.19 ± 0.03 | 0.85 ± 0.03 | loss of methane |

# CB(C)[C@H]1[C@H]2NO[C@@H]1N2

| product | barrier (eV) | reaction energy (eV) | kind |
|---|---|---|---|
| C[B-]1(C)C2C3NC2[NH+]1O3 | 0.21 ± 0.03 | 0.08 ± 0.03 | ring closure (ring of 4) |
| CB(C)CC(=O)NC=N | 1.95 ± 0.09 | -3.30 ± 0.03 |  |
| C[B-]1(C)C=CO[NH+]1C=N | 2.15 ± 0.09 | -0.94 ± 0.03 |  |